Partners for C=CC(C)C: lowest computed barriers found (electronic energies, gas phase; relative to separate molecules; from a machine-learned potential, ±0.4 kcal/mol)

barrier and reaction energy in kcal/mol
cyclopentadiene → CC(C)[C@@H]1C[C@@H]2C=C[C@H]1C2   20.3   -27.9
isoprene → CC1=CCC(C(C)C)CC1   26.3   -42.9
ethanol → CCOC(C)C(C)C   49.4   -18.7
methylamine → CNC(C)C(C)C   49.4   -19.2